Computed reactions and barriers (gas phase, electronic energies; products apart; closed-shell steps only)

C[C@]12C[C@H]1[C:1](=[NH:2])[O:3][SiH2]2 → C[C@]1([SiH2][OH:3])C[C@H]1[C:1]#[N:2] (rearrangement): broken C1-O3, N2-H4; formed O3-H4; Ea = 56.7 ± 0.6 kcal/mol; ΔE -2.4 ± 0.6 kcal/mol

C[C@]12C[C@H]1C(=[NH:1])O[SiH2:2]2 → C[C@]12C[C@H]1C(=[NH2+:1])O[SiH-:2]2 ([1,4] hydrogen shift): broken Si2-H3; formed N1-H3; Ea = 70.5 ± 0.6 kcal/mol; ΔE 31.8 ± 0.6 kcal/mol

C[C@]12C[C@H:1]1C(=[NH:2])O[SiH2]2 → CC12C[C:1]1=C([NH2:2])O[SiH2]2 ([1,3] hydrogen shift): broken C1-H3; formed N2-H3; Ea = 72.6 ± 0.6 kcal/mol; ΔE 36.8 ± 0.6 kcal/mol

C[C@]12[CH2:1][C@H:2]1C(=N)O[SiH2:3]2 → C[C@@]12[CH2:1][Si@@H:3]1OC(=N)[CH2:2]2 (rearrangement): broken C1-C2, Si3-H4; formed C1-Si3, C2-H4; Ea = 88.0 ± 0.6 kcal/mol; ΔE 31.3 ± 0.6 kcal/mol

C[C@@]12[SiH2]O[C:2](=[NH:3])[C@@H]1[CH2:1]2 → C[C@@]12[SiH2]O[C@@:2]3([NH2:3])[C@H]1[C@@H:1]23 (rearrangement): broken C1-H4; formed C1-C2, N3-H4; Ea = 102.8 ± 0.6 kcal/mol; ΔE 36.9 ± 0.6 kcal/mol

C[C@]12C[C@H:1]1[C:2](=[NH:3])O[SiH2]2 → CC1([SiH2]O[C:2]#[N:3])C[CH2:1]1 (rearrangement): broken C1-C2, N3-H4; formed C1-H4; Ea = 103.8 ± 0.6 kcal/mol; ΔE 17.1 ± 0.6 kcal/mol

COC(=O)C(C(F)=[CH2:1])=[CH2:2] → COC(=O)C1=C(F)[CH2:1][CH2:2]1 (ring closure (ring of 4)): formed C1-C2; Ea = 42.5 ± 0.7 kcal/mol; ΔE 6.7 ± 0.6 kcal/mol

C=C(F)C(C(OC)=[O:2])=[CH2:1] → C=C(F)C1=C(OC)[O:2][CH2:1]1 (ring closure (ring of 4)): formed C1-O2; Ea = 60.8 ± 0.6 kcal/mol; ΔE 38.5 ± 0.6 kcal/mol

C=C(F)C(=[CH2:1])[C:2](=O)[O:3][CH3:4] → C=C(F)C([CH3:1])=[C:2]=O.[O:3]=[CH2:4] (loss of formaldehyde): broken C2-O3, C4-H5; formed C1-H5; Ea = 69.2 ± 0.6 kcal/mol; ΔE 32.8 ± 0.6 kcal/mol

C=C(C(=O)O[CH3:3])[C:2](F)=[CH2:1] → C=C1C(=O)O[CH2:3][C:2]1(F)[CH3:1] (rearrangement): broken C3-H4; formed C1-H4, C2-C3; Ea = 70.0 ± 2.1 kcal/mol; ΔE -17.3 ± 0.6 kcal/mol

C=C(C(=O)OC)[C:2](=[CH2:1])[F:3] → C=C(C(=O)OC)[C:2]#[CH:1].[FH:3] (loss of hydrogen fluoride): broken C1-H4, C2-F3; formed F3-H4; Ea = 76.1 ± 0.6 kcal/mol; ΔE 27.4 ± 0.6 kcal/mol